Easiest reactions found, calculated (electronic energies, gas phase; products apart; closed-shell steps only)

reaction, barrier, reaction energy (eV)
C=CCOC(=O)CC#N>>CC1CO/C(=C/C#N)O1  2.44 ± 0.03  0.12 ± 0.03
C=CCOC(=O)CC#N>>CC1COC(=O)C=C=N1  2.68 ± 0.03  1.42 ± 0.03
C=CCOC(=O)CC#N>>C=CCO/C(O)=C\C#N  2.81 ± 0.03  0.79 ± 0.03
C=CCOC(=O)CC#N>>N#CC=C1OCCCO1  3.05 ± 0.03  0.41 ± 0.03
C=CCOC(=O)CC#N>>N#CCC(=O)CCC=O  3.22 ± 0.03  -0.24 ± 0.03
C=CCOC(=O)CC#N>>N#CCC1(O)CC=CO1  3.37 ± 0.03  -0.05 ± 0.03
C=CCOC(=O)CC#N>>C=CCOC(=O)C=C=N  3.67 ± 0.03  0.84 ± 0.03
C=CCOC(=O)CC#N>>N=C1CC=COC(=O)C1  3.87 ± 0.03  -0.03 ± 0.03
CC(O)SC(O)=C=O>>CC=O.O=CC(O)=S  1.47 ± 0.02  -0.26 ± 0.02
CC(O)SC(O)=C=O>>C=CO.O=CC(O)=S  1.94 ± 0.03  0.14 ± 0.02
CC(O)SC(O)=C=O>>CC=O.O=C=C(O)S  2.19 ± 0.02  0.74 ± 0.02
CC(O)SC(O)=C=O>>CC(O)[SH+]C([O-])=C=O  2.40 ± 0.02  1.67 ± 0.02
CC(O)SC(O)=C=O>>CC(O)C(=O)C(O)=S  2.57 ± 0.09  -1.04 ± 0.02
CC(O)SC(O)=C=O>>C.O=C=C(O)SC=O  3.76 ± 0.02  0.46 ± 0.02
C=CC(Cc1ccccc1)OC(C)=O>>CC(=O)O[C@H]1CC2=C[C@@H]3C=C[C@H]2[C@H]1C3  2.41 ± 0.03  1.25 ± 0.03
C=CC(Cc1ccccc1)OC(C)=O>>C=C1OCCC(Cc2ccccc2)O1  3.39 ± 0.02  0.74 ± 0.02